Calculated relative energies of isomers, kJ/mol (gas phase, electronic energies; best shapes found; ±3 kJ/mol)

| isomer | energy |
|---|---|
| CSC1=C(C)CC1(C)Br | 0 |
| C=C(C)/C(SC)=C(\C)Br | 1 |
| C=C(Br)C(SC)=C(C)C | 2 |
| C=[S+][C-](C(=C)C)C(C)Br | 127 |

| isomer | energy |
|---|---|
| CC[C@]1(F)N[C@@]1(C)C[SiH2]O | 0 |
| C=C([C@H](O)[SiH3])[C@](N)(F)CC | 163 |
| C/C=C(\F)[C@@](C)(N)[C@H](O)[SiH3] | 164 |
| CC[C@]1(F)N[C@@]1(C)[C@H](O)[SiH3] | 199 |

| isomer | energy |
|---|---|
| CC1Cc2nc[nH]c2C1 | 0 |
| CC1CC2=NCN=C2C1 | 40 |
| CC1C=C2NCN=C2C1 | 68 |
| C=NC1=CC(C)CC1=N | 107 |
| C1NC2=C(N1)[C@H]1C[C@H]1C2 | 174 |
| CC1C=C2[N-]C[NH+]=C2C1 | 197 |

| isomer | energy |
|---|---|
| NCB1CN=CO1 | 0 |
| [C-]#[N+]CB(O)CN | 40 |
| C=[NH+][BH-]1CN=CO1 | 51 |
| NC[b-]1c[nH+]co1 | 53 |
| C1=[NH+]C[B-]2(CN2)O1 | 85 |
| C/N=C\OB1CN1 | 98 |

| isomer | energy |
|---|---|
| C=CN(C)C(=O)CC | 0 |
| C=CN(C)/C(O)=C/C | 101 |
| C/C=C([O-])/[N+](C)=C/C | 149 |
| C/C=C([O-])/[N+](C)=C\C | 161 |